Calculated reactions, lowest barriers found (gas phase, no zero-point energy; reactants and products apart; ±0.02 eV)

# CC(=N)C(C)C.[SiH4]

| product | barrier (eV) | reaction energy (eV) |
|---|---|---|
| C/C(=N\[SiH3])C(C)C.[H][H] | 1.85 | -0.13 |
| CC(C)C(C)N[SiH3] | 1.91 | -1.45 |
| CC(C)C(=N)C[SiH3].[H][H] | 3.37 | +0.23 |
| CC(=N)C(C)C[SiH3].[H][H] | 3.50 | +0.30 |

# CC(=N)C=O.[SiH4]

| product | barrier (eV) | reaction energy (eV) |
|---|---|---|
| CC(=N)CO[SiH3] | 1.61 | -1.82 |
| C[C@H]1N[C@@H]1O[SiH3] | 2.12 | -1.17 |
| CC(C=O)N[SiH3] | 2.14 | -1.50 |

# N=CCCc1ccccc1.[SiH4]

| product | barrier (eV) | reaction energy (eV) |
|---|---|---|
| [SiH3]NCCCc1ccccc1 | 2.02 | -1.55 |
| N=CCCC1=CCC=CC1[SiH3] | 2.09 | +0.25 |
| N=CCCC1=CC([SiH3])C=CC1 | 2.10 | +0.19 |
| N=CCCC1([SiH3])C=CCC=C1 | 2.15 | +0.27 |